Loss of hydrogen bromide, calculated (electronic energies, gas phase; reactants and products apart; closed-shell steps only; ±0.6 kcal/mol)

(barrier, reaction energy; kcal/mol)
CC1(Br)CC(=NN)C1 | Br.C=C1CC(=NN)C1 | 55.5 | 25.1
C[C@@H]1CO[C@@](Cl)(Br)C1 | Br.CC1C=C(Cl)OC1 | 30.0 | 20.0
CC1(Br)CC(=NN)C1 | Br.CC1=C/C(=N\N)C1 | 52.6 | 22.5
C[C@@H]1C(=S)[C@@H](P)[C@@]1(C)Br | Br.CC1=C(C)C(P)C1=S | 48.6 | 16.3
C=CC(F)(Br)CN | Br.C=C/C(F)=C\N | 47.4 | 17.1
N=C=C=CF.OC1(Br)C=CO1 | Br.N#C/C=C\F.O=C1C=CO1 | 7.6 | -38.1